Lowest calculated barriers found (gas phase, electronic energies; products apart; closed-shell steps only; from a machine-learned potential, ±0.6 kcal/mol)

From FC(F)(F)C1C=COC1

| product | reaction energy (kcal/mol) | barrier (kcal/mol) | kind |
|---|---|---|---|
| O=C[C@H]1C[C@H]1C(F)(F)F | 8 | 59 | [1,3] shift of a group |
| FC(F)(F)C1C[C]OC1 | 40 | 67 | [1,2] hydrogen shift |
| C/C(=C\C=O)C(F)(F)F | 1 | 71 |  |
| F.FC(F)=C1C=COC1 | 28 | 77 | loss of hydrogen fluoride |
| FC(F)(F)[C-]1C=C[OH+]C1 | 74 | 83 | hydrogen shift |
| F[C@H]1OC[C@@H]2[C@H]1C2(F)F | 25 | 97 |  |
| FC(F)(F)[C@H]1[C@H]2CO[C@H]21 | 38 | 99 |  |